[R]COC(=O)OC with pyrrole (addition): computed barriers for 5 substituents R (gas phase, no zero-point energy; relative to separate molecules; lowest routes found; ±0.8 kcal/mol)

R = difluoromethyl: COC(=O)OCC(F)F.c1cc[nH]c1 → COC(O)(OCC(F)F)n1cccc1

| R | barrier (kcal/mol) | reaction energy (kcal/mol) |
|---|---|---|
| 2-oxopropyl | 48.0 | 8.1 |
| difluoromethyl | 51.2 | 7.0 |
| silyl | 51.6 | 6.8 |
| H | 51.7 | 7.4 |
| bromo | 54.6 | 6.1 |